Computed reactions, easiest found (electronic energies, gas phase; products apart; closed-shell steps only; machine-learned potential)

{
  "reactant": "C=C=C(C)/C(S)=C\\O",
  "reactions_kj_mol": [
    {
      "product": "C=C/C(C)=C(/S)C=O",
      "barrier": 83,
      "reaction_energy": -96,
      "error": 2,
      "type": "[1,5] hydrogen shift"
    }
  ]
}

{
  "reactant": "CC/C(=N\\N)P(C)CC",
  "reactions_kj_mol": [
    {
      "product": "C=C.CC/C(NN)=P/C",
      "barrier": 236,
      "reaction_energy": 159,
      "error": 3,
      "type": "loss of ethylene"
    },
    {
      "product": "CC/C(=[NH+]\\[NH-])P(C)CC",
      "barrier": 285,
      "reaction_energy": 71,
      "error": 3,
      "type": "[1,2] hydrogen shift"
    },
    {
      "product": "C.C=C(N=N)P(C)CC",
      "barrier": 308,
      "reaction_energy": 115,
      "error": 3,
      "type": "loss of methane"
    },
    {
      "product": "C=C.CC/C(=N\\N)PC",
      "barrier": 329,
      "reaction_energy": 127,
      "error": 3,
      "type": "loss of ethylene"
    }
  ]
}

{
  "reactant": "C/N=C1\\OC(S)CC=C1C",
  "reactions_kj_mol": [
    {
      "product": "CNC(=O)/C(C)=C\\CC=S",
      "barrier": 173,
      "reaction_energy": -5,
      "error": 3
    },
    {
      "product": "C/N=C(O)/C(C)=C\\CC=S",
      "barrier": 188,
      "reaction_energy": 59,
      "error": 3
    },
    {
      "product": "C=CC(C)=C=NC.O=CS",
      "barrier": 252,
      "reaction_energy": 168,
      "error": 3,
      "type": "retro-[4+2] cycloaddition"
    },
    {
      "product": "C=CC(C)/C(=N/C)OC=S",
      "barrier": 257,
      "reaction_energy": 86,
      "error": 3
    },
    {
      "product": "C/N=C1\\O[C@H]2C[C@H](S2)[C@H]1C",
      "barrier": 278,
      "reaction_energy": 27,
      "error": 9
    },
    {
      "product": "C/N=C/C(C)=C\\CC(=O)S",
      "barrier": 309,
      "reaction_energy": 16,
      "error": 3
    },
    {
      "product": "CN=C=C(C)CCC(=O)S",
      "barrier": 339,
      "reaction_energy": 54,
      "error": 3
    },
    {
      "product": "C/C=C(C)\\C(=N\\C)OC=S",
      "barrier": 346,
      "reaction_energy": 79,
      "error": 3
    }
  ]
}